Computed reactions, easiest found (gas phase, electronic energies; products apart; ±3 kJ/mol)

CC(=N)C1CCCC(C)=N1
  CC#N.CC1CCCC=N1   ΔE 45 kJ/mol, activation energy 208 kJ/mol
  C.CC1=NC(C#N)CCC1   ΔE 30 kJ/mol, activation energy 429 kJ/mol
  CC/C=C(C)\N=C/C(C)=N   ΔE 106 kJ/mol, activation energy 462 kJ/mol